[R]CCCN: calculated barriers for 6 substituents R (electronic energies, gas phase; closed-shell steps only; lowest routes found; from a machine-learned potential, ±1.8 kJ/mol)

R = ethyl: CCCCCN → CCCC(C)N

R,barrier / kJ/mol,reaction energy / kJ/mol
ethyl,475,-12
trimethylsilyl,475,-13
methylthio,482,-16
vinyl,483,-10
isopropenyl,484,-11
aminomethyl,487,-12